Calculated relative energies of isomers, eV (electronic energies, gas phase; best shapes found; ±0.02 eV)

isomer,energy
CC(=S)/C=C/C(N)Cl,0.00
CC(S)=C=CC(N)Cl,0.75
CC1=C(CC(N)Cl)S1,1.17

isomer,energy
CC1=C(CCl)C=NC1,0.00
C=C1CNC=C1CCl,0.34
N=CC(CCl)=C1CC1,1.52
C=C1[CH-][NH+]=CC1CCl,1.56